Calculated reactions, lowest barriers found (gas phase, electronic energies; reactants and products apart; machine-learned potential, ±3 kJ/mol)

reaction, barrier, reaction energy (kJ/mol)
CS.CS(=O)(=O)CC(=O)Cl >> CSC(=O)CS(C)(=O)=O.Cl  113  -46
CS.CS(=O)(=O)CC(=O)Cl >> CSS(C)(=O)(O)CC(=O)Cl  177  167
CS.CS(=O)(=O)CC(=O)Cl >> CS(C)(=O)=O.CSC(=O)Cl  313  -39
CS.O=C(Cl)CF >> CSC(=O)CF.Cl  81  -38
CS.O=C(Cl)CF >> CSC(O)(Cl)CF  153  -32
C=C(C)CC(=O)Cl.CS >> C=C(C)CC(O)(Cl)SC  164  -22
C=C(C)CC(=O)Cl.CS >> CSC(C)(C)CC(=O)Cl  183  -96
C=C(C)CC(=O)Cl.CS >> CSCC(C)CC(=O)Cl  208  -91